Computed reactions, easiest found (gas phase, no zero-point energy; products apart; ±0.7 kcal/mol)

reactant: C=CCC(O)CP(C)(C)=O
product: C=CCC1CP(C)(C)(O)O1
barrier: 32.4 kcal/mol
reaction energy: 21.1 kcal/mol

reactant: C=CCC(O)CP(C)(C)=O
product: C=CCC=O.C=P(C)(C)O
barrier: 48.0 kcal/mol
reaction energy: 53.9 kcal/mol

reactant: C=CCC(O)CP(C)(C)=O
product: C=CC.CP(C)(=O)/C=C/O
barrier: 60.6 kcal/mol
reaction energy: 23.0 kcal/mol

reactant: C=CCC(O)CP(C)(C)=O
product: C=C1CC(O)CP1(C)(C)O
barrier: 62.5 kcal/mol
reaction energy: 41.6 kcal/mol

reactant: C=CCC(O)CP(C)(C)=O
product: C=CCC(O)C=P(C)(C)O
barrier: 64.4 kcal/mol
reaction energy: 38.8 kcal/mol

reactant: C=CCC(O)CP(C)(C)=O
product: C=CC/C=C/P(C)(C)=O.O
barrier: 71.6 kcal/mol
reaction energy: 17.2 kcal/mol

reactant: C=CCC(O)CP(C)(C)=O
product: C[C@H]1C[C@@H](CP(C)(C)=O)O1
barrier: 73.0 kcal/mol
reaction energy: 7.7 kcal/mol

reactant: C=CCC(O)CP(C)(C)=O
product: CP1(C)=CC(O)CCCO1
barrier: 79.3 kcal/mol
reaction energy: 31.6 kcal/mol

reactant: C=CCC(O)CP(C)(C)=O
product: C=CC.CP(C)(=O)CC=O
barrier: 91.2 kcal/mol
reaction energy: 17.4 kcal/mol

reactant: C=CCC(O)CP(C)(C)=O
product: C=CCC=O.CP(C)(C)=O
barrier: 92.6 kcal/mol
reaction energy: 17.3 kcal/mol

reactant: O=S(=O)(O)OCC(O)CF
product: O=S1(O)(O)OCC(CF)O1
barrier: 46.8 kcal/mol
reaction energy: 40.5 kcal/mol

reactant: O=S(=O)(O)OCC(O)CF
product: C=C(O)CF.O=S(=O)(O)O
barrier: 48.9 kcal/mol
reaction energy: 12.9 kcal/mol

reactant: O=S(=O)(O)OCC(O)CF
product: O.O=S(=O)(O)O/C=C/CF
barrier: 76.8 kcal/mol
reaction energy: 16.3 kcal/mol